Easiest computed reactions found for O=C(O)CCF, by partner (electronic energies, gas phase; reactants and products apart; closed-shell steps only; ±3 kJ/mol)

| partner | products | barrier (kJ/mol) | reaction energy (kJ/mol) |
|---|---|---|---|
| dimethylamine | CN(C)C(=O)CCF.O | 148 | -24 |
| hydrogen sulfide | OC(O)(S)CCF | 169 | +28 |
| hydrazine | NNC(=O)CCF.O | 136 | -31 |
| dimethylborane | CB(C)OC(O)CCF | 26 | -158 |
| methanol | COC(O)(O)CCF | 154 | -12 |
| hydrogen cyanide | N=COC(=O)CCF | 96 | -13 |
| ethanol | CCOC(O)(O)CCF | 174 | -1 |
| pyrrole | O=C(CCF)OC1CC=CN1 | 131 | +22 |
| nitrone | CN1COC(O)(CCF)O1 | 81 | -25 |
| phosphine | OC(O)(P)CCF | 237 | +25 |